Calculated reactions, lowest barriers found (electronic energies, gas phase; reactants and products apart; closed-shell steps only; from a machine-learned potential)

product, reaction energy, barrier (kcal/mol)

CB1N(O)C1(C)CS
CB(O)/N=C(/C)CS	-98.3 ± 0.6	22.3 ± 0.6


CCO/C(S)=N/O
CC[OH+]/C([S-])=N/O	+34.6 ± 0.5	42.2 ± 0.5  ([1,3] hydrogen shift)
CCOC1=NS1.O	+9.3 ± 0.5	43.5 ± 2.1  (loss of water)
C=C.O=C(S)NO	+12.2 ± 0.5	45.1 ± 0.5  (loss of ethylene)
CCOC(=S)NO	-5.3 ± 0.5	62.1 ± 0.5
CCOC#N.OS	+6.3 ± 0.5	77.8 ± 0.5


CC(=N)SN=O.O/C=C1\CCN1
C[C@@](N)(SN=O)[C@H](O)C1=NCC1	-27.5 ± 0.8	17.2 ± 0.8  (addition)
CC(=N)SN(O)C(O)C1=NCC1	-24.5 ± 0.8	17.4 ± 0.8  (addition)
C[C@@](N)(SN=O)[C@@H](O)C1=CCN1	-16.3 ± 0.8	30.0 ± 0.9  (addition)
C=C(NC1(CO)CCN1)SN=O	-14.9 ± 0.8	36.7 ± 0.8  (addition)


CN(C)CC1C=NO1
CN(C)C/C=C/N=O	+0.3 ± 0.6	34.2 ± 0.6  (ring opening)
C#N.CN(C)CC=O	-36.1 ± 0.6	38.0 ± 2.1  (retro-[2+2] cycloaddition)
CN(C)C/C=C\N=O	+1.4 ± 0.6	40.0 ± 0.6  (ring opening)
CN(C)CC1[C]NO1	+38.7 ± 0.6	75.4 ± 0.6  ([1,2] hydrogen shift)
[C-]#[N+]OCCN(C)C	+19.6 ± 0.6	79.4 ± 0.6


OOC(Cl)(Br)C1CCC1
Cl.OOC(Br)=C1CCC1	+19.4 ± 0.6	38.9 ± 0.6  (loss of hydrogen chloride)
O=C(Cl)C1CCC1.OBr	-28.8 ± 0.6	40.5 ± 2.1
OO[C@@]1(Cl)CCC[C@H]1Br	-24.8 ± 0.6	51.5 ± 0.7


C=CC(OC(=O)CC(F)F)[Si](C)(C)C
C=CC(O[Si](C)(C)C)C(=O)CC(F)F	-14.6 ± 1.0	63.2 ± 1.0
C=CC(OC(=O)/C=C/F)[Si](C)(C)C.F	+20.3 ± 1.0	65.3 ± 1.0  (loss of hydrogen fluoride)
C=C=C[Si](C)(C)C.O=C(O)CC(F)F	+19.9 ± 1.0	71.8 ± 1.0
C=CC=O.C[Si](C)(C)C(=O)CC(F)F	+29.0 ± 1.0	75.1 ± 2.3